Calculated reactions (gas phase, no zero-point energy; closed-shell steps only; ±0.03 eV)

N#CN1C(=O)C(=[CH2:1])[CH2:2][O:3][CH2:4]1>>N#CN(C(=O)C([CH3:1])=[CH2:2])[CH:4]=[O:3]
broken C2–O3, C4–H5; formed C1–H5
barrier 2.78 eV, ΔE = -0.34 eV

C=C1CO[CH2:1][N:2](C#N)[C:3]1=O>>C=C(CO/[CH:1]=[N:2]/C#N)[CH:3]=O
broken C1–H4, N2–C3; formed C3–H4
barrier 3.16 eV, ΔE = 0.51 eV